[4+2] cycloaddition, calculated barrier and reaction energy (gas phase, electronic energies; relative to separate molecules; ±0.04 eV)

(barrier, reaction energy; eV)
SCc1ccccc1.c1ccoc1 | SC[C@@]12C=C[C@@H](C=C1)[C@H]1C=CO[C@H]12 | 1.81 | 0.65
C=CC(=C)C.C=CCCS | CC1=CCCC(CCS)C1 | 1.05 | -1.88
O=CCS.Oc1ccccc1 | O[C@@]12C=C[C@@H](C=C1)[C@H](CS)O2 | 1.51 | 0.76
O=CCS.Oc1ccccc1 | OC1=C[C@H]2C=C[C@@H]1[C@@H](CS)O2 | 1.66 | 0.90
C1=CCC=C1.SCc1ccc(Cl)cc1 | SCC1=CC=C(Cl)[C@H]2[C@@H]1[C@H]1C=C[C@@H]2C1 | 1.36 | 0.05
C1=CCC=C1.SCc1ccncc1 | SCC1=CC=N[C@H]2[C@@H]1[C@H]1C=C[C@@H]2C1 | 1.27 | 0.01